Computed reactions and their energies (electronic energies, gas phase; reactants and products apart; closed-shell steps only; ±0.8 kcal/mol)

**CC(=O)Oc1ccc(CF)o1**

| product | reaction energy (kcal/mol) |
|---|---|
| C=C=O.O=C1CC=C(CF)O1 | 22 |
| C=C=O.O=C1C=CC(CF)O1 | 20 |
| C=C=O.Oc1ccc(CF)o1 | 34 |
| CC(=O)OC1C=C/C(=C\F)O1 | 9 |
| CC(=O)OC=C=CC(=O)CF | 29 |

**COC(=O)CSC.N**

| product | reaction energy (kcal/mol) |
|---|---|
| CO.CSCC(N)=O | 2 |
| COC(N)(O)CSC | 3 |

**CC#Cc1ccc(P(C)C)o1**

| product | reaction energy (kcal/mol) |
|---|---|
| CC#CC#CCC(=O)P(C)C | 30 |

**CC(=O)OCOC(F)(F)F.c1cc[nH]c1**

| product | reaction energy (kcal/mol) |
|---|---|
| C[C@]1(OCOC(F)(F)F)O[C@H]2C=C[C@@H]1N2 | 29 |
| C[C@](O)(OCOC(F)(F)F)[C@@H]1C=CN=C1 | 17 |
| O=C(CC1C=CCN1)OCOC(F)(F)F | 7 |
| C=C(OCOC(F)(F)F)OC1C=CNC1 | 38 |
| CC(=O)O[C@H](OC(F)(F)F)[C@@H]1C=CCN1 | 1 |